Easiest calculated reactions found for CCl, by partner (electronic energies, gas phase; relative to separate molecules; products apart, ions in contact; closed-shell steps only; from a machine-learned potential)

N,N-dimethylvinylamine: CCC(Cl)N(C)C, barrier 36 ± 1 kcal/mol, ΔE -28 ± 1 kcal/mol
isoprene: C/C=C(/C)CCCl, barrier 53 ± 2 kcal/mol, ΔE -22 ± 1 kcal/mol
hydroxylamine: C[NH2+]O.[Cl-], barrier 57 ± 1 kcal/mol, ΔE -13 ± 1 kcal/mol
hydrogen bromide: CBr.Cl, barrier 63 ± 1 kcal/mol, ΔE -3 ± 1 kcal/mol
hydrazoic acid: CN=[N+]=[N-].Cl, barrier 64 ± 1 kcal/mol, ΔE 0 ± 1 kcal/mol
methyl vinyl ether: CCC(Cl)OC, barrier 67 ± 1 kcal/mol, ΔE -27 ± 1 kcal/mol